Computed reactions and barriers (gas phase, electronic energies; products apart; closed-shell steps only; machine-learned potential)

reactant: BC1=C[CH:1]([F:2])[CH2:3]C1
product: BC1=C[CH:1]=[CH:3]C1.[FH:2]
bonds: broken C1–F2, C3–H4; formed F2–H4
barrier: 232 ± 2 kJ/mol
reaction energy: 21 ± 2 kJ/mol

reactant: BC1=C[CH:1]([F:2])C[CH2:3]1
product: BC1=[CH:3]C[CH:1]=C1.[FH:2]
bonds: broken C1–F2, C3–H4; formed F2–H4
barrier: 251 ± 2 kJ/mol
reaction energy: 33 ± 2 kJ/mol

reactant: FC1CC[C:2]([BH2:1])=[CH:3]1
product: F[C@H]1CC[C@H:2]2[BH:1][C@@H:3]12
bonds: broken B1–H4; formed B1–C3, C2–H4
barrier: 256 ± 2 kJ/mol
reaction energy: 66 ± 2 kJ/mol

reactant: CCC(=[O:1])[CH:2]1CC[N:3]1[CH2:4][SiH2]N
product: CC/C([OH:1])=[CH:2]\CC/[N:3]=[CH:4]/[SiH2]N
bonds: broken C2–N3, C4–H5; formed O1–H5
barrier: 207 ± 3 kJ/mol
reaction energy: 4 ± 3 kJ/mol

reactant: C[CH:3]([CH2:2]C(F)=[CH2:1])[CH2:4]C
product: C/[CH:3]=[CH:4]/C.FC([CH3:1])=[CH2:2]
bonds: broken C2–C3, C4–H5; formed C1–H5
barrier: 247 ± 2 kJ/mol
reaction energy: 86 ± 2 kJ/mol

reactant: C[CH:3]([CH2:2]C(F)=[CH2:1])[CH2:4]C
product: C/[CH:3]=[CH:4]\C.FC([CH3:1])=[CH2:2]
bonds: broken C2–C3, C4–H5; formed C1–H5
barrier: 251 ± 2 kJ/mol
reaction energy: 90 ± 2 kJ/mol

reactant: CC[CH:3]([CH2:2]C(F)=[CH2:1])[CH3:4]
product: CC[CH:3]=[CH2:4].FC([CH3:1])=[CH2:2]
bonds: broken C2–C3, C4–H5; formed C1–H5
barrier: 253 ± 2 kJ/mol
reaction energy: 96 ± 2 kJ/mol

reactant: C=[C:1]([F:2])[CH2:3]C(C)CC
product: C=[C:1]=[CH:3]C(C)CC.[FH:2]
bonds: broken C1–F2, C3–H4; formed F2–H4
barrier: 312 ± 2 kJ/mol
reaction energy: 107 ± 2 kJ/mol

reactant: CC(C[C:2](F)=[CH2:1])C[CH3:3]
product: C[C@@H]1C[C@@:2](F)([CH3:1])[CH2:3]C1
bonds: broken C3–H4; formed C1–H4, C2–C3
barrier: 392 ± 3 kJ/mol
reaction energy: -84 ± 2 kJ/mol

reactant: N#C/C(Br)=C1\CC[NH:1][CH:2]1[NH2:3]
product: N#C/C(Br)=C1\CC[N:1]=[CH:2]1.[NH3:3]
bonds: broken N1–H4, C2–N3; formed N3–H4
barrier: 232 ± 3 kJ/mol
reaction energy: 30 ± 3 kJ/mol

reactant: NC1NC[CH2:2]/C1=C(/Br)C#[N:1]
product: NC1NC[CH:2]=C1C(Br)=C=[NH:1]
bonds: broken C2–H3; formed N1–H3
barrier: 275 ± 3 kJ/mol
reaction energy: 98 ± 3 kJ/mol

reactant: N#C/C(Br)=C1\CC[NH:1][CH:2]1[NH2:3]
product: N#C/C(Br)=C(\CC[NH2:1])[CH:2]=[NH:3]
bonds: broken N1–C2, N3–H4; formed N1–H4
barrier: 306 ± 3 kJ/mol
reaction energy: 40 ± 3 kJ/mol

reactant: NC1/[C:2](=C(\Br)C#[N:1])CC[NH:3]1
product: N[C@@H]1[C@:2]2(C(Br)=C=[NH:1])CC[N:3]12
bonds: broken N3–H4; formed N1–H4, C2–N3
barrier: 366 ± 3 kJ/mol
reaction energy: 236 ± 3 kJ/mol

reactant: N#C/[C:1](Br)=[C:2]1\CC[NH:3]C1N
product: N#C[C@@H:1](Br)[C@@:2]12CC[N:3]1[C@@H]2N
bonds: broken N3–H4; formed C1–H4, C2–N3
barrier: 370 ± 3 kJ/mol
reaction energy: 131 ± 3 kJ/mol

reactant: N[CH:2]1NCC/C1=C(/Br)C#[N:1]
product: N[C:2]1=C(C(Br)=C=[NH:1])CCN1
bonds: broken C2–H3; formed N1–H3
barrier: 388 ± 3 kJ/mol
reaction energy: 71 ± 3 kJ/mol

reactant: C[C:1](N[OH:5])([CH3:2])[CH2:3][Cl:4]
product: C/[C:1](=[NH+]/[O-:5])[CH2:3][CH3:2].[ClH:4]
bonds: broken C1–C2, C3–Cl4, O5–H6; formed C2–C3, Cl4–H6
barrier: 237 ± 2 kJ/mol
reaction energy: 58 ± 2 kJ/mol

reactant: CC(C)(N[OH:3])[CH2:1][Cl:2]
product: CC1(C)N[O:3][CH2:1]1.[ClH:2]
bonds: broken C1–Cl2, O3–H4; formed C1–O3, Cl2–H4
barrier: 289 ± 2 kJ/mol
reaction energy: 122 ± 2 kJ/mol

reactant: C[C:1](C)([CH2:2]Cl)[NH:3]O
product: C[C:1](C)=[CH:2]Cl.O[NH2:3]
bonds: broken C1–N3, C2–H4; formed N3–H4
barrier: 309 ± 2 kJ/mol
reaction energy: 90 ± 2 kJ/mol

reactant: C[C:1](CCl)([CH3:2])[NH:3][OH:4]
product: C[C:1](CCl)([NH:3][CH3:2])[OH:4]
bonds: broken C1–C2, N3–O4; formed C1–O4, C2–N3
barrier: 347 ± 2 kJ/mol
reaction energy: -126 ± 2 kJ/mol

reactant: C[C:1](C)([CH2:2]Cl)[NH:3]O
product: C[C:1](C)=[N:3]O.Cl[CH3:2]
bonds: broken C1–C2, N3–H4; formed C2–H4
barrier: 353 ± 9 kJ/mol
reaction energy: 38 ± 2 kJ/mol

reactant: C[C:1](CCl)([CH3:2])[NH:3]O
product: C/[C:1](CCl)=[N:3]\O.[CH4:2]
bonds: broken C1–C2, N3–H4; formed C2–H4
barrier: 366 ± 9 kJ/mol
reaction energy: 29 ± 2 kJ/mol

reactant: CCOC(=C(C)[CH3:2])C(C)=[NH:1]
product: CCO/C(C(C)=[CH2:2])=C(\C)[NH2:1]
bonds: broken C2–H3; formed N1–H3
barrier: 131 ± 3 kJ/mol
reaction energy: 15 ± 3 kJ/mol

reactant: CCO[C:1](C(=N)[CH3:2])=[C:3](C)C
product: CCO[C:1]1([CH:3](C)C)C(=N)[CH2:2]1
bonds: broken C2–H4; formed C1–C2, C3–H4
barrier: 288 ± 3 kJ/mol
reaction energy: 113 ± 3 kJ/mol